Easiest computed reactions found for N#CCc1ccncc1, by partner (gas phase, no zero-point energy; reactants and products apart; machine-learned potential)

| partner | products | barrier (kcal/mol) | reaction energy (kcal/mol) |
|---|---|---|---|
| performic acid | N#CCC1=CC=N[C@H]2O[C@@H]12.O=CO | 27 ± 1 | -23 ± 1 |
| cyclopentadiene | N#CCC1=C[C@H]2N=C[C@@H]1[C@H]1CC=C[C@H]12 | 28 ± 1 | -5 ± 1 |
| imidazole | N#CCC1=C[C@H]2N=C[C@@H]1[C@@H]1N=CN[C@@H]12 | 38 ± 1 | 10 ± 1 |
| hydrogen cyanide | N#CCC1=C[C@@H]2N=C[C@H]1C=N2 | 39 ± 1 | 15 ± 1 |
| isoprene | C/C=C(/C)CC(C#N)c1ccncc1 | 43 ± 2 | -22 ± 1 |
| phosphine | N=C(P)Cc1ccncc1 | 54 ± 1 | -7 ± 1 |